Calculated start, saddle point and product (gas phase, no zero-point energy; from a machine-learned potential, ±0.7 kcal/mol)

CS(=O)NC(=O)NCN → C[S+](O)/N=C(\[O-])NCN ([1,3] hydrogen shift)

Reactant (Å):
N 0.03 0.89 -0.47
C -0.30 0.01 0.57
O -1.45 -0.27 0.84
N 0.77 -0.46 1.27
S -1.09 1.00 -1.75
C -0.38 2.52 -2.38
O -0.78 -0.03 -2.75
C 0.53 -1.45 2.32
N 0.07 -2.75 1.90
H 0.99 0.91 -0.78
H 1.69 -0.39 0.88
H 0.66 2.34 -2.63
H -0.94 2.76 -3.29
H -0.49 3.31 -1.64
H 1.47 -1.55 2.86
H -0.21 -1.03 2.99
H 0.72 -3.18 1.26
H -0.82 -2.66 1.44

Transition state (Å), 34.5 kcal/mol above it:
N 0.28 0.56 -0.74
C -0.14 -0.01 0.46
O -1.30 -0.01 0.85
N 0.88 -0.54 1.18
S -0.86 0.77 -1.92
C -0.69 2.50 -2.29
O 0.12 0.09 -2.92
C 0.60 -1.25 2.41
N -0.06 -2.53 2.28
H 0.79 0.03 -1.87
H 1.79 -0.58 0.76
H 0.37 2.72 -2.33
H -1.18 2.69 -3.24
H -1.18 3.06 -1.49
H 1.56 -1.40 2.91
H -0.02 -0.62 3.03
H 0.47 -3.15 1.68
H -0.97 -2.39 1.86

Product (Å), at +11.2 kcal/mol:
N 0.21 0.73 -0.54
C -0.28 -0.11 0.47
O -1.39 -0.65 0.48
N 0.62 -0.30 1.46
S -0.91 1.05 -1.60
C -0.16 2.47 -2.36
O -0.77 0.01 -2.84
C 0.31 -1.19 2.57
N 0.22 -2.59 2.26
H 0.16 -0.27 -2.88
H 1.51 0.14 1.37
H 0.88 2.25 -2.55
H -0.70 2.69 -3.28
H -0.25 3.30 -1.66
H 1.09 -1.03 3.32
H -0.64 -0.89 3.00
H 1.08 -2.91 1.82
H -0.53 -2.73 1.59

Changing bonds at start, saddle and product (Å; atoms numbered as listed): N1–H10 1.01, 1.34, 2.54; O7–H10 2.82, 1.26, 0.97


CC1CC(=O)C(C)(C)C1=N → CC1C=C(O)C(C)(C)C1=N ([1,3] hydrogen shift)

Reactant (Å):
C 1.24 0.76 -1.89
C 1.09 -0.45 -0.96
C 1.75 -0.19 0.39
C 0.66 0.46 1.23
O 0.83 1.23 2.14
C -0.70 -0.02 0.73
C -1.69 1.13 0.62
C -1.23 -1.09 1.70
C -0.38 -0.64 -0.61
N -1.27 -1.23 -1.30
H 0.68 0.62 -2.81
H 0.88 1.67 -1.40
H 2.29 0.91 -2.14
H 1.48 -1.34 -1.45
H 2.64 0.44 0.35
H 2.02 -1.13 0.89
H -1.33 1.90 -0.06
H -2.64 0.75 0.24
H -1.85 1.58 1.60
H -0.52 -1.91 1.80
H -2.16 -1.48 1.31
H -1.39 -0.64 2.68
H -0.88 -1.59 -2.17

Transition state (Å), 73.2 kcal/mol above it:
C 1.35 0.43 -2.12
C 1.08 -0.52 -0.96
C 1.70 -0.09 0.36
C 0.66 0.35 1.21
O 1.03 1.16 2.12
C -0.72 -0.01 0.77
C -1.66 1.19 0.71
C -1.30 -1.11 1.67
C -0.42 -0.57 -0.63
N -1.36 -1.00 -1.36
H 0.83 0.12 -3.02
H 1.02 1.44 -1.86
H 2.42 0.47 -2.33
H 1.40 -1.53 -1.24
H 2.02 1.08 1.24
H 2.49 -0.66 0.82
H -1.25 1.98 0.08
H -2.62 0.88 0.30
H -1.80 1.60 1.71
H -0.62 -1.96 1.74
H -2.24 -1.45 1.24
H -1.47 -0.72 2.67
H -1.01 -1.34 -2.25

Product (Å), at +9.1 kcal/mol:
C 1.31 0.19 -2.28
C 1.03 -0.60 -1.00
C 1.66 -0.01 0.23
C 0.74 0.31 1.14
O 0.92 0.87 2.37
C -0.67 0.01 0.74
C -1.52 1.27 0.66
C -1.32 -1.00 1.69
C -0.46 -0.59 -0.64
N -1.44 -1.00 -1.34
H 0.77 -0.23 -3.13
H 1.00 1.23 -2.16
H 2.37 0.17 -2.52
H 1.34 -1.64 -1.16
H 1.86 1.01 2.52
H 2.73 0.13 0.33
H -1.07 2.01 -0.00
H -2.51 1.02 0.27
H -1.64 1.72 1.65
H -0.72 -1.91 1.77
H -2.30 -1.28 1.30
H -1.43 -0.57 2.68
H -1.11 -1.36 -2.23

Changing bonds at start, saddle and product (Å; atoms numbered as listed): C3–H15 1.09, 1.49, 2.52; O5–H15 2.66, 1.33, 0.96